Computed reactions, easiest found (gas phase, no zero-point energy; reactants and products apart)

reaction, barrier, reaction energy (kJ/mol)
CC(=O)/C=C/C(C)(C)C.CS >> CSC(CC(C)=O)C(C)(C)C  167 ± 3  -83 ± 3
CC(=O)/C=C/C(C)(C)C.CS >> CSC(CC(C)(C)C)C(C)=O  191 ± 3  -89 ± 3
CC(=O)/C=C\C(N)=O.CS >> [CH2-][SH+]C(CC(N)=O)C(C)=O  162 ± 3  126 ± 3
CC(=O)/C=C/c1ccc(F)cc1.CS >> CSC(/C=C(\C)O)c1ccc(F)cc1  185 ± 4  -34 ± 4
C=CC(=O)CCC(=O)O.CS >> CSCCC(=O)CCC(=O)O  147 ± 3  -97 ± 3
C=CC(=O)CCC(=O)O.CS >> C/C=C(/CCC(=O)O)OSC  168 ± 9  21 ± 3
C=CC(=O)CCC(=O)O.CS >> O=C(O)CC/C(O)=C/CCS  217 ± 3  -53 ± 3
CC(=O)/C=C/B(O)O.CS >> CSC(CC(C)=O)B(O)O  175 ± 3  -82 ± 3
CC(=O)/C=C/B(O)O.CS >> C/C(O)=C/C(CS)B(O)O  190 ± 3  -62 ± 3
CC(=O)/C=C/B(O)O.CS >> CC(=O)CC(CS)B(O)O  300 ± 3  -90 ± 3
CC(=O)/C=C/B(O)O.CS >> CC(=O)[C@@H](S)[C@H](C)B(O)O  309 ± 3  -81 ± 3
CC(=O)/C=C/B(O)O.CS >> CC(O)(/C=C/B(O)O)CS  330 ± 3  -46 ± 3
CC(=O)/C=C/c1ccc(C)cc1.CS >> CSC(C)(O)/C=C/c1ccc(C)cc1  145 ± 4  -39 ± 4
CC(=O)/C=C/c1ccc(C)cc1.CS >> CSC(CC(C)=O)c1ccc(C)cc1  185 ± 4  -77 ± 4
CC(=O)/C=C/c1ccc(C)cc1.CS >> CSC(Cc1ccc(C)cc1)C(C)=O  200 ± 4  -79 ± 4
CC(=O)/C=C/CCO.CS >> CSC(/C=C(/C)O)CCO  72 ± 3  -54 ± 3
CC(=O)/C=C/CCO.CS >> CSC(C)(O)/C=C/CCO  154 ± 3  -36 ± 3
CC(=O)/C=C/CCO.CS >> C/C(O)=C/C(CS)CCO  203 ± 3  -45 ± 3
CC(=O)/C=C/OC(C)=O.CS >> CSC(C)(O)/C=C/OC(C)=O  154 ± 3  -37 ± 3
CC(=O)/C=C/OC(C)=O.CS >> CC(=O)OC(/C=C(/C)O)CS  200 ± 3  -66 ± 3
CC(=O)/C=C/CF.CS >> CSC(C)(O)/C=C/CF  154 ± 3  -46 ± 3
CC(=O)/C=C/CF.CS >> CSC(CF)CC(C)=O  157 ± 3  -97 ± 3
CC(=O)/C=C/CF.CS >> CSC(CCF)C(C)=O  187 ± 3  -99 ± 3
CC(=O)/C=C/CF.CS >> CSC(/C=C(\C)O)CF  194 ± 3  -50 ± 3
CC(=O)/C=C/CF.CS >> C/C(O)=C/C(CF)CS  196 ± 3  -61 ± 3
CC(=O)/C=C/Cl.CS >> CSC(Cl)/C=C(/C)O  84 ± 2  -63 ± 2
CC(=O)/C=C/Cl.CS >> CSC(Cl)CC(C)=O  178 ± 2  -98 ± 2
CC(=O)/C=C/Cl.CS >> C/C(O)=C/C(Cl)CS  189 ± 2  -69 ± 2
CC(=O)/C=C/Cl.CS >> CSC(CCl)C(C)=O  198 ± 3  -102 ± 2
C=CC(=O)C[SiH3].CO >> COCCC(=O)C[SiH3]  192 ± 2  -69 ± 2
C=CC(=O)C[SiH3].CO >> OCC/C=C(\O)C[SiH3]  213 ± 2  -62 ± 2
C=CC(=O)C[SiH3].CO >> COC(C)C(=O)C[SiH3]  219 ± 2  -71 ± 2
CC(=O)/C=C/F.CO >> COC(C)(O)/C=C/F  140 ± 2  -38 ± 2
CC(=O)/C=C/F.CO >> COC(F)CC(C)=O  156 ± 2  -108 ± 2
CC(=O)/C=C/F.CO >> C/C(O)=C/C(F)CO  199 ± 2  -80 ± 2
CC(=O)/C=C/F.CO >> CC(=O)[C@@H](C)[C@H](O)F  270 ± 2  -153 ± 2
CC(=O)/C=C/F.CO >> C.COC(=O)/C=C/F  287 ± 2  -64 ± 2
CC(=O)/C=C/F.CO >> CC(=O)[C@@H](O)[C@H](C)F  343 ± 2  -135 ± 2